Loss of hydrogen chloride, calculated (electronic energies, gas phase; products apart; closed-shell steps only)

(barrier, reaction energy; eV)
- CC#COCC(C)Cl → CC#CO/C=C/C.Cl: 2.71 ± 0.03, 0.78 ± 0.02
- CC(C)(S)O[C@H]1C[C@@]1(F)Cl → CC(C)(S)OC1C=C1F.Cl: 3.48 ± 0.03, 1.76 ± 0.03
- CPC(O)(F)Cl → C/P=C(/O)F.Cl: 1.78 ± 0.02, 0.75 ± 0.02
- CC(C)(O)CC(=O)Cl → CC(C)(O)C=C=O.Cl: 1.93 ± 0.02, 1.29 ± 0.02
- C#CC1(Cl)CCCC1 → C#CC1=CCCC1.Cl: 2.10 ± 0.03, 0.55 ± 0.02
- C[C@H](CCl)C[C@H](S)CCl → C=C(S)CC(C)CCl.Cl: 2.73 ± 0.03, 0.71 ± 0.03
- C[C@]1(CCl)SC[C@H](Cl)C1=S → CC1(CCl)SC=CC1=S.Cl: 2.60 ± 0.03, 0.20 ± 0.03
- CC[SiH2]Cl → CC=[SiH2].Cl: 3.57 ± 0.01, 3.28 ± 0.01
- C[C@]1(Cl)C[C@H](O)C[C@@H]1[SiH3] → CC1=C([SiH3])CC(O)C1.Cl: 1.89 ± 0.03, 0.62 ± 0.03
- O=C=C=NCC(F)Cl → Cl.O=C=C=N/C=C/F: 2.63 ± 0.03, 0.68 ± 0.02
- COC1(Cl)CCSC1 → COC1=CSCC1.Cl: 1.52 ± 0.02, 0.78 ± 0.02
- CPC(Cl)=C(C)C → CP=C=C(C)C.Cl: 2.41 ± 0.02, 1.06 ± 0.02
- CCPC(C)Cl → C/C=P\CC.Cl: 2.20 ± 0.02, 0.78 ± 0.02
- CCSC(O)SCC(=O)Cl → CCSC1OC(=O)CS1.Cl: 1.23 ± 0.03, -0.10 ± 0.03